Addition, calculated (electronic energies, gas phase; relative to separate molecules; closed-shell steps only; from a machine-learned potential)

reaction energy in kcal/mol
BC.OCc1ccco1 → CB[C@H]1C=C[C@H](CO)O1: -13.3 ± 0.6
C#[N+][O-].OC[SiH3] → O/N=C\OC[SiH3]: -28.4 ± 0.4
CC1=NOC1=O.FC1(Br)C=CC1 → C[C@H]1C(=O)ON1[C@@H]1C=C[C@@]1(F)Br: -19.1 ± 0.8
O=C(O)CCO.O=[O+][O-] → O=C(CCO)OOOO: 12.7 ± 0.4
C=CC=C.OCF → C=CCCOCF: -15.1 ± 0.5
C#CCCO.O → C=C(O)CCO: -30.8 ± 0.2
C=C(C)CO.CC(=O)O → C=C(O)OCC(C)CO: 12.3 ± 0.4
C#N.NCO → N=CNCO: -17.9 ± 0.3
C=C/C=C/OC.CSCO → C=CC(COC)OCSC: -6.7 ± 0.7
CO.c1ccncc1 → OCC1C=CCC=N1: 4.6 ± 0.6